Retro-[2+1] cycloaddition, calculated (gas phase, electronic energies; closed-shell steps only; from a machine-learned potential, ±0.5 kcal/mol)

barrier in kcal/mol
C=C(C)C1=NC1N | C=C(C)C#N.[CH]N | 57
O=NC1OC1=S | C#[N+][O-].O=C=S | 12
CCC(O)(O)C1(O)NC1=O | CCC(O)(O)C(=N)O.[C-]#[O+] | 28
CN1C(=O)C12CO2 | C/N=C1\CO1.[C-]#[O+] | 28
CN1CP1N=C=C=N | C=NC.N=C=[C-][N+]#P | 24